Reactions found by calculation (gas phase, electronic energies; products apart; ±0.7 kcal/mol)

C[C@@H]1C[C@](C)([SH:3])[C@@H](F)[N:2]=[CH:1]1>>C[C@@H]1C[C@@]2(C)[C@@H](F)[NH:2][C@@H:1]1[S:3]2
broken S3-H4; formed C1-S3, N2-H4
barrier 39.2 kcal/mol, reaction energy -9.4 kcal/mol

C[C@H]1C=N[C@H:1](F)[C@@:2](C)([SH:3])C1>>CC1C=N[C:1](F)=[C:2](C)C1.[SH2:3]
broken C1-H4, C2-S3; formed S3-H4
barrier 73.7 kcal/mol, reaction energy 18.3 kcal/mol